Calculated relative energies of isomers, kJ/mol (gas phase, electronic energies; best shapes found; ±3 kJ/mol)

O=C1CCSC(=O)CCO1 < O=C1CCOC(=O)SCC1 < O=C1O/C(=C\CO)CCS1 ≈ O=C1OC2(CCO2)CCS1 < O=C(O)SCCC1=CCO1
0, 14, 60, 60, 124

---

C[C@]1(F)S[C@@H](N)[C@H]1Cl < CC(F)(CCl)SC=N < C[C@](F)(S)[C@H](Cl)C=N
0, 17, 18

---

CCC(F)=C=NCF < CCN(C#CF)CF < C/C=[N+](\[C-]=C\F)CF < C=[N+](/[C-]=C(\C)F)CF
0, 121, 142, 152

---

CCOC(N)(F)CC(C)=O < C=C(O)CC(N)(F)OCC < CCO[C@]1(F)C[C@@](C)(O)N1
0, 36, 57

---

C=C(F)/C(=C/CC)CO < C=C(F)/C(=C\CC)CO < CCC1CC(F)=C1CO < CC[C@H]1C[C@@H](F)[C@@]12CO2 < CCCCC(F)=C=CO
0, 6, 31, 60, 61

---

CCC1CC=C(C)N1 ≈ C[C@H]1C=CC[C@@]1(C)N < C/C=C/CCC(C)=N < C/C=C/C/C=C(\C)N < C=CC(C)NC(=C)C
0, 0, 42, 57, 78

---

C1=C2NSCC2CC1 < C=CC1=NSCCC1 < C=CC1(C)C=CSN1 < C=C[C@]12C[C@H]1CSN2 < C=C[C@]1(N)C[C@H]1C=S
0, 1, 58, 92, 105

---

C/C=C\N=C(C)C < C=C/C=N/C(C)C < C=CCN=C(C)C < C=CC(N)C(=C)C < C=CC1NC1(C)C < C=C[CH-][NH+]=C(C)C
0, 10, 29, 36, 63, 125

---

C=Cc1[nH]c(=O)oc1N < C=CC1=NC(O)NC1=O < C=C/C(=N/C=O)C(N)=O < C=C/C(=N/C=O)C(=N)O < C=C[C@]12N=CO[C@@]1(N)O2 < C=CC1(/N=C\O)NC1=O
0, 12, 45, 99, 153, 198

---

NCC1CC=NC1(Cl)Cl < NCC1=C(Cl)NC1CCl < NC[C@]12C[C@H]1NC2(Cl)Cl < NCC1(C(N)(Cl)Cl)C=C1
0, 110, 141, 199